Loss of formaldehyde, calculated barrier and reaction energy (gas phase, electronic energies; products apart; closed-shell steps only)

barrier, reaction energy in kcal/mol
[SiH3]OCCl | C=O.[SiH3]Cl | 38.9 ± 0.3 | 12.6 ± 0.3
CO[SiH2]C=O | C=O.C[O+]=[SiH-] | 46.8 ± 0.3 | 39.6 ± 0.3
O=CC1(F)C=CCS1 | C=O.Fc1cccs1 | 64.3 ± 0.6 | 15.6 ± 0.6
CO[SiH2]CF | C=O.FC[SiH3] | 77.8 ± 0.4 | 48.0 ± 0.3
CO[SiH2]C(C)(C)C | C=O.CC(C)(C)[SiH3] | 79.6 ± 0.5 | 48.2 ± 0.5
COCCO[SiH2]c1ccc(C(F)(F)F)cc1 | C=O.CCO[SiH2]c1ccc(C(F)(F)F)cc1 | 90.4 ± 1.1 | 8.7 ± 1.1
COCCO[SiH3] | C=O.CCO[SiH3] | 91.3 ± 2.0 | 9.2 ± 0.4
CC(CO)COBr | C=O.CCCOBr | 95.3 ± 0.5 | 20.2 ± 0.5